Computed reactions and their energies (gas phase, electronic energies; products apart; closed-shell steps only; ±1.8 kJ/mol)

O=C(F)OCF

| product | reaction energy (kJ/mol) | kind |
|---|---|---|
| C=O.O=C(F)F | 91 | loss of formaldehyde |
| FCF.O=C=O | -46 | loss of carbon dioxide |
| O[C@]1(F)O[C@@H]1F | 128 |  |
| O=CF.O[C]F | 226 |  |